Lowest calculated barriers found (gas phase, electronic energies; relative to separate molecules; products apart, ions in contact; closed-shell steps only; from a machine-learned potential, ±3 kJ/mol)

# C[NH+](C)C/C=N\O
1. C[NH+](C)C/C=[NH+]\[O-]; barrier 228 kJ/mol, ΔE 23 kJ/mol  ([1,2] hydrogen shift)
2. C=CNO.C=[NH+]C; barrier 265 kJ/mol, ΔE 98 kJ/mol

* * *

# COC(=O)CC(=O)N(C)CCF
1. C=CN(C)C(=O)CC(=O)OC.F; barrier 274 kJ/mol, ΔE 39 kJ/mol  (loss of hydrogen fluoride)
2. C/N=C(/O)CC(=O)OC.C=CF; barrier 282 kJ/mol, ΔE 136 kJ/mol
3. CO/C(O)=C/C(=O)N(C)CCF; barrier 289 kJ/mol, ΔE 40 kJ/mol  ([1,3] hydrogen shift)
4. C/N=C(\O)CC(=O)OC.C=CF; barrier 310 kJ/mol, ΔE 142 kJ/mol
5. C=O.CN(CCF)C(=O)C[C]O; barrier 467 kJ/mol, ΔE 349 kJ/mol  (loss of formaldehyde)

* * *

# C1=C2SCCC12.N/N=C\CO
1. N/N=C\CO[C@H]1[C@@H]2CCS[C@@H]21; barrier 121 kJ/mol, ΔE -221 kJ/mol  (addition)

* * *

# CC/N=C(\O)ONC
1. C=N.CCNC(=O)O; barrier 140 kJ/mol, ΔE -179 kJ/mol
2. C.C=NC(=O)ONC; barrier 239 kJ/mol, ΔE 36 kJ/mol  (loss of methane)
3. C=N.CCN=C(O)O; barrier 253 kJ/mol, ΔE -93 kJ/mol